Isomers, calculated energies in kJ/mol (gas phase, electronic energies; best shapes found; ±3 kJ/mol)

CCC#CC(C)(F)C(=N)C=N < CCC#CC(C)(F)C(N)=C=N < CCC#C[C@](C)(F)[C@@]1(N)C=N1 < [CH]/N=C(/N)C(C)(F)C#CCC
0, 56, 102, 152

N=CC1CNC1=O < N=CC(=C=O)CN < NCC1=CNC1=O < N=CC1=C(O)NC1
0, 52, 86, 88

CCN(CS)C(=O)C(C)=S < CCN1CS[C@H]2S[C@]21OC < CC[N+]1=C(OC)C([S-])SC1 < CCN(CS)C(=C=S)OC
0, 82, 90, 197

C[C@@H]1[C@@H](SN)N=C(N)[C@H]1C < C[C@H]1CC(=N)N(C)[C@@H]1SN < C[C@H]1C[C@]2(N)NS[C@H]1N2C < C[C@H]1C=C(N)N(C)[C@@H]1SN < C[C@H]1[C@@H]2NS[C@H]1N(C)[C@@H]2N < CC1C[C-](N)[N+](C)=C1SN < CC1C=C([NH-])[NH+](C)C1SN
0, 23, 54, 77, 85, 181, 225

C=C1NC(Br)OC1=C < [O-]C1=C(/[NH+]=C\Br)CC1 < BrC1NC2=C(CC2)O1
0, 124, 144

CC[C@]1(N)CC[C@H](C)CN1 < CCC(=N)NCC(C)CC < CCC(=N)CCC(C)CN
0, 20, 57